Lowest calculated barriers found (gas phase, no zero-point energy; relative to separate molecules; products apart, ions in contact)

reaction, barrier, reaction energy (kJ/mol)
C=C=C(N)C(C)(N)Cl >> C=C=C(N)C(=C)N.Cl  93 ± 3  +80 ± 2
C=C=C(N)C(C)(N)Cl >> C#C/C(N)=C(\C)N.Cl  106 ± 2  +66 ± 2
C=C=C(N)C(C)(N)Cl >> C=CC(N)(Cl)C(C)=N  210 ± 2  -54 ± 2
C=C=C(N)C(C)(N)Cl >> C=C[C@@]1(N)C[C@@]1(N)Cl  239 ± 3  +10 ± 2
C=C=C(N)C(C)(N)Cl >> C=CC(=N)C(C)(N)Cl  251 ± 2  -47 ± 2
C=C=C(N)C(C)(N)Cl >> CC(N)(Cl)C1=[C-]C[NH2+]1  273 ± 2  +251 ± 2
C=C=C(N)C(C)(N)Cl >> C=C(N)Cl.CC#CN  296 ± 2  +130 ± 2
[BH3-][N+]#CCN >> NCC1=[NH+][BH2-]1  186 ± 2  +36 ± 2
[BH3-][N+]#CCN >> [BH3-]/N=C/C=[NH2+]  270 ± 2  +133 ± 2
C/C=C1/CCS1.OC#C/N=C\Br >> C[C@@H]1[C@@](O)(C#[N+][CH-]Br)[C@@]12CCS2  65 ± 4  -49 ± 4
C/C=C1/CCS1.OC#C/N=C\Br >> C[C@@H](C(=C=O)/N=C\Br)[C@@H]1CCS1  71 ± 4  -231 ± 4
FCC1CC(=S)O1 >> C=CCF.O=C=S  172 ± 2  -65 ± 2
FCC1CC(=S)O1 >> C=C=S.O=CCF  254 ± 2  +112 ± 2
FCC1CC(=S)O1 >> FCC1C=C(S)O1  302 ± 2  +90 ± 2
C/[O+]=C(\O)CC=O >> COC(=O)CC=[OH+]  92 ± 1  +54 ± 1
C/[O+]=C(\O)CC=O >> CO/C(O)=C/C=[OH+]  265 ± 1  -13 ± 1
C/[O+]=C(\O)CC=O >> C/C=[O+]\C(=O)OC  365 ± 1  +88 ± 1
C/[O+]=C(\O)CC=O >> COC12[CH+]C1O2.O  381 ± 1  +217 ± 1
C/[O+]=C(\O)CC=O >> C/[O+]=C(\O)C(C)=O  431 ± 1  +30 ± 1
COC[OH+]Cc1ccc(Cl)cc1 >> C[OH+]COCc1ccc(Cl)cc1  99 ± 4  -17 ± 4
COC[OH+]Cc1ccc(Cl)cc1 >> COCOCC1C=C[C+](Cl)C=C1  142 ± 4  +58 ± 4
COC[OH+]Cc1ccc(Cl)cc1 >> COC[OH+]CC1=CCC(Cl)=C=C1  486 ± 4  +315 ± 4